Calculated reaction energies (electronic energies, gas phase; reactants and products apart; closed-shell steps only; from a machine-learned potential)

C=C/C(N)=C\OC
* COC1CC=C1N, ΔE 4.9 ± 0.5 kcal/mol  (ring closure (ring of 4))
* CO[C@H]1C(=N)[C@@H]1C, ΔE 20.7 ± 0.5 kcal/mol
* CC1COC=C1N, ΔE -17.4 ± 0.5 kcal/mol

* * *

CCC1(CCCO)CC1
* C=CCC1(CC)CC1.O, ΔE 12.2 ± 0.4 kcal/mol  (loss of water)
* CCC(=CCCO)CC, ΔE -8.0 ± 0.4 kcal/mol
* C=O.CCC1(CC)CC1, ΔE 19.6 ± 0.4 kcal/mol  (loss of formaldehyde)

* * *

C=C=CC1=CC(CO)OC1
* C=C1C=C2CO[C@H](CO)[C@H]12, ΔE 11.5 ± 0.4 kcal/mol  (ring closure (ring of 4))
* C#C/C=C1/COC(CO)C1, ΔE 2.2 ± 0.4 kcal/mol  ([1,5] hydrogen shift)
* C=C=CC(=C)C(C=O)CO, ΔE 0.0 ± 0.4 kcal/mol
* CC1=CC12C=C(CO)OC2, ΔE 17.1 ± 0.4 kcal/mol
* C=C=C/C(=C/C=C/O)CO, ΔE 7.7 ± 0.4 kcal/mol
* C=C=CC1=CCOC1.C=O, ΔE 23.5 ± 0.4 kcal/mol  (loss of formaldehyde)

* * *

NC=C=COCSF
* F.N=C/C=C/OC=S, ΔE -30.1 ± 0.6 kcal/mol  (loss of hydrogen fluoride)
* C#CCN.O=CSF, ΔE 6.5 ± 0.6 kcal/mol
* N=C/C=C/OCSF, ΔE -16.8 ± 0.6 kcal/mol  ([1,3] hydrogen shift)
* [CH2-][S+](F)OC=C=CN, ΔE 27.0 ± 0.6 kcal/mol  ([1,2] shift of a group)
* F.NC=C=COC=S, ΔE -9.6 ± 0.6 kcal/mol  (loss of hydrogen fluoride)

* * *

CO[C@]12BN[C@@]1(N)N2Cl
* C/[O+]=C([BH-]=N)/C(N)=N/Cl, ΔE -4.8 ± 0.7 kcal/mol
* COC1(NCl)BNC1=N, ΔE -24.6 ± 0.6 kcal/mol

* * *

CCC(Br)SSC#CC=O
* CCC(=S)Br.O=CC=C=S, ΔE 3.5 ± 0.7 kcal/mol
* CCC=S.O=CC(Br)=C=S, ΔE 12.3 ± 0.7 kcal/mol
* CCC(S)Br.O=C=C=C=S, ΔE -5.0 ± 0.7 kcal/mol

* * *

C/N=C(/N)C(C)C(C)=O
* CNC(=N)C(C)C(C)=O, ΔE -2.8 ± 0.6 kcal/mol  ([1,3] hydrogen shift)

* * *

C=NC1(O)CO1.CC(=N)CCO
* C/C(=C/CO)NCNC1(O)CO1, ΔE -8.7 ± 0.8 kcal/mol  (addition)

* * *

N[C@H]1OC(=S)C(=O)[C@@H]1N
* N=CC(N)C(=O)C(O)=S, ΔE 7.0 ± 0.6 kcal/mol
* NC(=O)C(N)C(=O)C=S, ΔE -6.5 ± 0.6 kcal/mol

* * *

CC/C(=C\CN)CNC
* C=C(CC)CCN.C=N, ΔE 15.4 ± 0.6 kcal/mol
* C=C(CC)CNC.C=N, ΔE 22.0 ± 0.6 kcal/mol

* * *

C=C1CCN[C@H](C)[C@@H]1O
* C[C@H]1NCC[C@@]2(C)O[C@@H]12, ΔE 9.7 ± 0.6 kcal/mol

* * *

CO/C(=C\N)[C@H](N)[C@@H](C)F
* C=CC(N)/C(=C/N)OC.F, ΔE 18.6 ± 0.7 kcal/mol  (loss of hydrogen fluoride)
* C[C@@H](F)[C@@H](N)[C@](C)(O)C=N, ΔE -14.1 ± 0.7 kcal/mol
* CO/C(C=N)=C\C(C)F.N, ΔE 15.9 ± 0.7 kcal/mol  (loss of ammonia)
* CC(F)C(N)=C=CN.CO, ΔE 28.1 ± 0.7 kcal/mol  (loss of methanol)
* CO[C@@H](C=N)[C@H](N)[C@@H](C)F, ΔE 1.8 ± 0.7 kcal/mol